Calculated reaction energies (gas phase, no zero-point energy; reactants and products apart; closed-shell steps only; machine-learned potential, ±3 kJ/mol)

reactant: Cl[C@@H]1[C@H]2C[CH2:3][N:2](O2)[O:1]1
product: Cl[C@H]([C@H]1C[CH:3]=[N:2]O1)[OH:1]
bonds: broken O1-N2, C3-H4; formed O1-H4
reaction energy: -137 kJ/mol

reactant: Cl[C@@H]1[C@H]2C[CH2:3][N:2](O2)[O:1]1
product: Cl[C@@H]1[C@H]2C[C@@H:3]([O:1]1)[NH:2]O2
bonds: broken O1-N2, C3-H4; formed O1-C3, N2-H4
reaction energy: -88 kJ/mol

reactant: Cl[C@H]1ON2C[CH2:1][C@H:2]1[O:3]2
product: ClC1ON([OH:3])C[CH:1]=[CH:2]1
bonds: broken C1-H4, C2-O3; formed O3-H4
reaction energy: +31 kJ/mol

reactant: C=C=[C:1]=C(F)[O:2][CH:3](C)[OH:4]
product: C=C=[CH:1]C(F)=[O:2].C[CH:3]=[O:4]
bonds: broken O2-C3, O4-H5; formed C1-H5
reaction energy: -85 kJ/mol

reactant: C=C=[C:1]=C(F)[O:2][CH:3](O)[CH3:4]
product: C=C=[CH:1]C(F)=[O:2].O[CH:3]=[CH2:4]
bonds: broken O2-C3, C4-H5; formed C1-H5
reaction energy: -46 kJ/mol

reactant: C[C:4](N[SiH3])=[CH2:3].N[CH2:1]/N=[C:2]1/SC1=O
product: C[C@@H:4](N[SiH3])[CH2:3][C@:2]1(/N=[CH:1]\N)SC1=O
bonds: broken C1-H5; formed C2-C3, H5-C4
reaction energy: -160 kJ/mol

reactant: CC[C@]1(C)C(C)(C)[C@@H:2]2N[C@H:1]12
product: CCC1(C)C(C)(C)[CH-:2][NH+]=[CH:1]1
bonds: broken C1-C2
reaction energy: +9 kJ/mol

reactant: CC[C@@]1(C)C(C)(C)[C@@H:3]2[C@H:1]1[NH:2]2
product: CCC1(C)C(C)(C)[CH:3]=[N:2][CH2:1]1
bonds: broken C1-C3, N2-H4; formed C1-H4
reaction energy: -143 kJ/mol

reactant: CC[C@@]1(C)C(C)(C)[C@@H:3]2[C@H:1]1[NH:2]2
product: CCC1(C)C(C)(C)[CH2:3][N:2]=[CH:1]1
bonds: broken C1-C3, N2-H4; formed C3-H4
reaction energy: -142 kJ/mol

reactant: CC[C@@]1(C)C(C)(C)[C@@H:3]2[C@H:1]1[NH:2]2
product: CCC1(C)C(C)(C)[CH2:3][C:1]1=[NH:2]
bonds: broken C1-H4, N2-C3; formed C3-H4
reaction energy: -94 kJ/mol

reactant: CC1(C)[C@@H]2[C@H:3]([C@@:2]1(C)[CH2:1]C)[NH:4]2
product: CC(C)(C1[CH-:3][NH2+:4]1)/[C:2](C)=[CH:1]/C
bonds: broken C1-H5, C2-C3; formed N4-H5
reaction energy: +192 kJ/mol